Lowest calculated barriers found (gas phase, no zero-point energy; products apart, ions in contact)

reaction, barrier, reaction energy (kJ/mol)
CC/C=C(\C)C(=S)Cl >> CCC(Cl)C(C)=C=S  197 ± 2  22 ± 2
CC/C=C(\C)C(=S)Cl >> C/C=C/C(C)=C(\S)Cl  214 ± 2  16 ± 2
CC/C=C(\C)C(=S)Cl >> CC1=C(Cl)SCC1C  343 ± 3  -53 ± 2
C/C=C(/C=O)NS >> C/C=C1\NSC1O  183 ± 2  59 ± 2
C/C=C(/C=O)NS >> CC(S)C(=N)C=O  233 ± 9  -42 ± 2
C/C=C(/C=O)NS >> C=CC(=N)C=O.S  239 ± 9  50 ± 2
C/C=C(/C=O)NS >> CC1OC=C1NS  241 ± 2  133 ± 2
C/C=C(/C=O)NS >> C=C/C(=C/O)NS  361 ± 2  48 ± 2
CC#CC#[N+]CO >> C=O.CC#CC#[NH+]  79 ± 2  13 ± 2
CC#CC#[N+]CO >> CC=C=C=NC=[OH+]  327 ± 2  19 ± 2
CC#CS[C@H](C)[C@@]1(O)CO1 >> CC#CSC(C)C(=O)CO  167 ± 3  -77 ± 3
CC#CS[C@H](C)[C@@]1(O)CO1 >> C=CC1(O)CO1.CC=C=S  175 ± 3  65 ± 3
CC#CS[C@H](C)[C@@]1(O)CO1 >> CC#CSC(C)C(=O)OC  270 ± 3  -112 ± 3